Calculated reaction path (gas phase, no zero-point energy; ±0.03 eV)

C=CC(=C=NCC)SN → CC/N=C1\CC=C1SN (ring closure (ring of 4))

Reactant (Å):
C 0.526 2.983 -0.235
C -0.550 2.358 -0.723
C -0.904 0.958 -0.478
C -0.464 0.272 0.569
N -0.171 -0.329 1.582
C 1.030 -1.159 1.721
C 0.643 -2.623 1.631
S -1.989 0.087 -1.550
N -0.979 -0.261 -2.883
H 1.252 2.464 0.377
H 0.696 4.030 -0.435
H -1.245 2.892 -1.359
H 1.457 -0.938 2.697
H 1.760 -0.901 0.953
H 1.521 -3.251 1.776
H -0.097 -2.870 2.389
H 0.218 -2.843 0.653
H -1.325 0.175 -3.725
H -0.892 -1.257 -3.021

Transition state (Å), 1.29 eV above it:
C 0.806 1.874 -0.480
C -0.496 1.947 -1.037
C -1.105 0.727 -0.790
C -0.328 0.250 0.280
N -0.282 -0.352 1.351
C 0.965 -0.621 2.051
C 1.216 -2.116 2.113
S -2.404 -0.101 -1.595
N -1.875 -0.086 -3.222
H 1.480 1.125 -0.870
H 1.286 2.744 -0.045
H -0.976 2.824 -1.452
H 0.866 -0.218 3.057
H 1.792 -0.101 1.556
H 2.132 -2.322 2.665
H 0.389 -2.619 2.610
H 1.314 -2.530 1.110
H -2.547 0.390 -3.805
H -1.745 -1.030 -3.558

Product (Å), at -0.15 eV:
C 0.941 1.199 -0.505
C -0.089 1.281 -1.626
C -0.961 0.428 -1.042
C -0.082 0.223 0.125
N -0.189 -0.481 1.167
C 0.921 -0.450 2.106
C 1.527 -1.837 2.231
S -2.509 -0.245 -1.419
N -2.763 0.509 -2.929
H 1.900 0.751 -0.767
H 1.108 2.117 0.058
H -0.119 1.825 -2.556
H 0.523 -0.137 3.072
H 1.687 0.275 1.810
H 2.321 -1.843 2.977
H 0.764 -2.556 2.524
H 1.946 -2.157 1.278
H -3.600 1.071 -2.904
H -2.842 -0.183 -3.659

Bond lengths, start to saddle to product (Å; atoms in order): C1–C4 3.00, 2.12, 1.55